Retro-[4+2] cycloaddition, calculated (gas phase, electronic energies; closed-shell steps only)

barrier in kJ/mol
NC1CSCC(C[SiH3])=N1 | C=C(C[SiH3])/N=C\N.C=S | 217 ± 3
C1=CCC2CN2C=1 | C#CC=C.C1=NC1 | 189 ± 2
C=C=C1CC=CNC1 | C=C=C=C.C=CC=N | 285 ± 3
CC1=COCOC1 | C=C(C)C=O.C=O | 161 ± 1
NC1CSCC(C[SiH3])=N1 | C=C(C[SiH3])/N=C/N.C=S | 184 ± 3
O=C1CC=C=C(Cl)C1 | C=C=O.C=CC#CCl | 252 ± 2
O=C1CC=CC(Br)O1 | C=C/C=C\Br.O=C=O | 222 ± 2
C=C1CCNC(S)=C1C | C=C.C=C=C(C)C(=N)S | 318 ± 3
NCC1=C(Br)OCOC1 | C=C(CN)C(=O)Br.C=O | 144 ± 3
N=C1OCC=C(N)O1 | C=CC(N)=O.N=C=O | 94 ± 2
NC1=NC[C@@H]2C[C@@H]2O1 | C1=CC1.C=NC(N)=O | 251 ± 2